Calculated reactions, lowest barriers found (electronic energies, gas phase; products apart; closed-shell steps only)

Reactions of C=C([C@H](C)Cl)[C@H](F)CBr
  Br.C=C(F)C(=C)C(C)Cl   barrier 260 ± 3 kJ/mol, energy change 66 ± 3 kJ/mol
  C=C(/C=C\Br)C(C)Cl.F   barrier 266 ± 3 kJ/mol, energy change 55 ± 3 kJ/mol
  C=C(/C=C/Br)C(C)Cl.F   barrier 271 ± 3 kJ/mol, energy change 46 ± 3 kJ/mol
  C[C@H](Cl)[C@]1(CBr)C[C@H]1F   barrier 283 ± 9 kJ/mol, energy change 28 ± 3 kJ/mol
  C=C(C[C@H](F)Br)[C@H](C)Cl   barrier 305 ± 3 kJ/mol, energy change -4 ± 3 kJ/mol
  C[C@]1([C@H](F)CBr)C[C@@H]1Cl   barrier 331 ± 9 kJ/mol, energy change 25 ± 3 kJ/mol

* * *

Reactions of C=C=C=NCCF
  C=CC#N.C=CF   barrier 155 ± 2 kJ/mol, energy change -83 ± 2 kJ/mol
  C=C[C]/N=C\CF   barrier 221 ± 2 kJ/mol, energy change 21 ± 2 kJ/mol
  C=C=C=NC=C.F   barrier 259 ± 2 kJ/mol, energy change 38 ± 2 kJ/mol

* * *

Reactions of C=C(C)/C=N/C1(C)CC(=C)O1
  C=C(C)C1CC(=O)CC(C)=N1   barrier 147 ± 3 kJ/mol, energy change -119 ± 3 kJ/mol
  C=C1CC(C(=C)C)N=C(C)O1   barrier 192 ± 3 kJ/mol, energy change -81 ± 3 kJ/mol
  C=C(C)/C=N/C(C)=O.C=C=C   barrier 280 ± 3 kJ/mol, energy change 81 ± 3 kJ/mol
  C=C1O[C@]2(C)[C@H]1N2C=C(C)C   barrier 403 ± 3 kJ/mol, energy change 125 ± 3 kJ/mol